Substituent effects on [R]CS(=O)(=O)Cl with acetaldehyde enolate (substitution at sulfur), calculated (electronic energies, gas phase; relative to the pair in contact; products in contact; lowest routes found; ±0.03 eV)

R = fluoro: C=C[O-].O=S(=O)(Cl)CF → C=COS(=O)(=O)CF.[Cl-]

barrier relative to R = H, reaction energy (eV)
- H  0.00  -1.02
- methyl  0.00  -0.97
- difluoromethyl  0.54  -1.23
- fluoro  0.44  -1.40
- 4-methylphenyl  -0.19  -1.18
- ethyl  -0.12  -1.15
(R = H: 0.30 eV)